Calculated reactions (gas phase, electronic energies; relative to separate molecules; machine-learned potential)

product, barrier (kcal/mol)

Reactions of CCC(C=O)C(C)(C)O
CC(C)=O.CC/C=C/O	37.1 ± 0.4
CC[C@H]1[C@H](O)OC1(C)C	52.8 ± 0.4
C=C(C)C(C=O)CC.O	68.9 ± 0.4
CC/C(=C\O)C(C)(C)O	74.3 ± 0.4
C.CCC(C=O)C(C)=O	88.5 ± 0.4
CCCC(C)(C)OC=O	102.6 ± 0.4

Reactions of C=NCC(C)=S.NC1=CC(Cl)C1
CC(=S)CNC[C@H]1C(=N)C[C@H]1Cl	18.7 ± 0.9
C=NCC(=C)S[C@@]1(N)C[C@H](Cl)C1	27.0 ± 0.8
C=NC[C@H](C)S[C@H]1C(=N)C[C@@H]1Cl	27.3 ± 0.8
CC(=S)/C=N/C[C@H]1[C@H](N)C[C@H]1Cl	28.7 ± 0.9
CC(=S)CNC[C@H]1C(N)=C[C@@H]1Cl	35.1 ± 0.8
C=NC[C@H](C)SNC1=C[C@H](Cl)C1	57.7 ± 0.8
C=NC.CC(=S)NC1=CC(Cl)C1	74.1 ± 0.8

Reactions of C/C=C1\C[C@H](NC)S[C@H]1S
C/C=C(/C=S)CC(S)NC	42.6 ± 0.7
CC[C@]12C[C@H](NC)S[C@H]1S2	53.3 ± 0.7
C=C(CC)C(S)S/C=N/C	55.0 ± 0.7
C/C=C1\C=CSC1S.CN	60.2 ± 0.7
CN[C@H]1C/C(=C\S)[C@@H](C)S1	61.1 ± 2.2
CC/C(=C\S)CC(=S)NC	65.1 ± 2.1
C/C=C(\C=C/NC)C(S)S	77.1 ± 0.7

Reactions of S=C1OSS1
O=C1SS1=S	21.6 ± 2.1
[S-]SC1=[S+]O1	42.8 ± 2.0